Calculated start, saddle point and product (gas phase, no zero-point energy; machine-learned potential, ±3 kJ/mol)

C[C@@H](Cl)C(=O)[C@@]1(C)C[C@@H]1C → C=CC/C(C)=C(/O)C(C)Cl

23
reactant, positions in Å
C -3.12 -0.48 -1.29
C -1.96 -0.60 -0.33
Cl -1.67 -2.33 0.04
C -0.67 0.01 -0.92
O -0.62 0.18 -2.12
C 0.45 0.46 -0.05
C 1.33 1.48 -0.73
C 0.28 0.54 1.46
C 1.10 -0.56 0.88
C 2.60 -0.60 1.04
H -4.00 -0.94 -0.86
H -2.88 -0.98 -2.23
H -3.32 0.57 -1.51
H -2.19 -0.13 0.62
H 1.86 1.04 -1.57
H 0.73 2.30 -1.12
H 2.05 1.90 -0.03
H -0.67 0.29 1.90
H 0.80 1.36 1.94
H 0.63 -1.53 0.88
H 3.07 -1.07 0.17
H 3.03 0.39 1.16
H 2.86 -1.19 1.92

23
transition state, 258 kJ/mol above the reactant
C -2.54 -0.79 -1.54
C -1.64 -0.86 -0.32
Cl -1.37 -2.60 0.09
C -0.35 -0.14 -0.58
O 0.51 -0.61 -1.43
C 0.08 0.97 0.16
C 1.09 1.89 -0.47
C 0.18 0.90 1.66
C 0.93 -0.38 1.34
C 2.12 -0.70 0.67
H -3.47 -1.32 -1.36
H -2.04 -1.23 -2.39
H -2.77 0.25 -1.76
H -2.13 -0.42 0.55
H 1.18 1.70 -1.53
H 0.75 2.91 -0.31
H 2.08 1.81 -0.02
H -0.72 0.69 2.23
H 0.74 1.73 2.07
H 0.28 -1.23 1.49
H 1.46 -0.76 -0.67
H 2.93 0.02 0.60
H 2.43 -1.73 0.78

23
product, +23 kJ/mol relative to the reactant
C -2.93 -0.58 -1.49
C -1.75 -0.73 -0.55
Cl -1.43 -2.49 -0.28
C -0.50 -0.08 -1.04
O -0.38 -0.24 -2.40
C 0.39 0.56 -0.27
C 1.65 1.18 -0.82
C 0.31 0.61 1.23
C 1.17 -0.46 1.85
C 2.24 -0.21 2.61
H -3.81 -1.05 -1.06
H -2.71 -1.05 -2.44
H -3.13 0.48 -1.66
H -2.01 -0.35 0.44
H 1.73 1.15 -1.91
H 1.69 2.24 -0.54
H 2.53 0.70 -0.41
H -0.72 0.48 1.58
H 0.64 1.59 1.58
H 0.89 -1.48 1.63
H 0.49 0.05 -2.67
H 2.54 0.80 2.84
H 2.83 -1.01 3.02

Changing bonds at start, saddle and product (Å; atoms numbered as listed): C6–C9 1.53, 1.98, 2.48; C10–H21 1.09, 1.48, 5.57; O5–H21 4.52, 1.23, 0.96


ClC/C=C\Br.[F-] → C#CCCl.F.[Br-] (loss of bromide)

10
reactant, positions in Å
C -0.95 -0.23 -0.48
C 0.32 -0.38 -0.09
C 1.16 0.58 0.66
Cl 1.70 -0.09 2.27
Br -1.89 1.39 -0.02
H -1.57 -0.99 -1.13
H 0.78 -1.31 -0.38
H 2.09 0.82 0.15
H 0.62 1.50 0.89
F -2.20 -1.95 -1.93

10
transition state, 11 kJ/mol above the reactant
C 1.26 0.44 0.54
C 0.24 -0.27 0.10
C -1.10 0.35 -0.14
Cl -1.35 0.70 -1.90
Br 1.24 2.40 0.91
H 2.25 0.09 0.76
H 0.38 -1.61 -0.04
H -1.90 -0.33 0.12
H -1.23 1.31 0.36
F 0.43 -2.77 -0.10

10
product, -41 kJ/mol relative to the reactant
C 1.43 -0.78 0.29
C 0.48 -0.05 0.12
C -0.64 0.85 -0.08
Cl -1.28 0.68 -1.75
Br 0.08 3.73 1.65
H 2.29 -1.39 0.45
H -0.01 -2.20 -0.31
H -1.45 0.62 0.60
H -0.34 1.89 0.10
F -0.34 -3.06 -0.48

Changing bonds at start, saddle and product (Å; atoms numbered as listed): C1–Br5 1.93, 2.00, 4.90; C2–H7 1.09, 1.36, 2.25; H7–F10 3.43, 1.16, 0.93